Loss of fluoromethane: 6 computed examples (electronic energies, gas phase; closed-shell steps only)

(barrier; kJ/mol)
CS/C(CCF)=C(\C)N → C=C(SC)C(C)=N.CF: 313 ± 3
COC(F)(CN)N=O → CF.NCC(=O)N=O: 335 ± 9
C=CNC(=C)C(N)CF → C=CNC(=C)C=N.CF: 350 ± 9
CPCCF → C=PC.CF: 359 ± 2
C[C@@H]1CP[C@](C)(CF)O1 → CC1=PCC(C)O1.CF: 383 ± 3
CSC(F)(F)C(C)N → CF.CS/C(F)=C\N: 471 ± 2